Isomers by computed energy, eV (gas phase, no zero-point energy; best shapes found)

| isomer | energy |
|---|---|
| C[C@H]1CC(=O)N(C)[C@H]1S(C)(=O)=O | 0.00 |
| C=CCC(=O)N(C)CS(C)(=O)=O | 0.92 ± 0.04 |
| C=CCC(=O)N(C)CS(=C)(=O)O | 3.00 ± 0.04 |
| C=CCC(=O)N(C)C=S(C)(=O)O | 3.02 ± 0.04 |
| C=CCC1(O)OS(=C)(=O)CN1C | 3.46 ± 0.04 |

| isomer | energy |
|---|---|
| COCCC(=O)N(C)C | 0.00 |
| C/N=C(\CCOC)OC | 0.75 ± 0.03 |
| COC/C=C(\O)N(C)C | 0.86 ± 0.03 |
| COC/C=C(\[O-])[NH+](C)C | 1.61 ± 0.03 |

| isomer | energy |
|---|---|
| C=N[C@H]1OC(=C)[Si@@H](O)[C@H](C)O1 | 0.00 |
| CCC(=O)[Si@H]1ON=CO[C@H]1C | 1.11 ± 0.03 |
| C=C[Si@@H]1ON(C)[C@H](O)OC1=C | 1.58 ± 0.03 |
| C=C1O[C@H]2O[C@@H](C)[Si@@H]1ON2C | 1.76 ± 0.03 |

| isomer | energy |
|---|---|
| O=C=C=C1CC(F)CO1 | 0.00 |
| O=C=C=C1OCCC1F | 0.10 ± 0.03 |
| O=C=C=CC(F)CC=O | 0.60 ± 0.03 |
| O=CC#CC(F)CC=O | 0.74 ± 0.03 |
| OC#CC1=C(F)CCO1 | 1.38 ± 0.03 |
| O=C=C=C=C(F)CCO | 1.48 ± 0.03 |

| isomer | energy |
|---|---|
| C=C=C1CC(=N)N(N)C1=O | 0.00 |
| C=C=C(CC#N)C(=O)NN | 0.37 ± 0.03 |
| C=CC1=C([O-])[N+](=N)C(=N)C1 | 0.60 ± 0.09 |
| C=C=C(C)C(=O)N(N)C#N | 0.92 ± 0.03 |

| isomer | energy |
|---|---|
| CCC(=O)N(C)CC#N | 0.00 |
| C/C=C(\O)N(C)CC#N | 1.03 ± 0.03 |
| CC1N[C]CN(C)C1=O | 1.43 ± 0.03 |
| CCC1(O)N=C=CN1C | 3.09 ± 0.03 |